Reactions found by calculation (electronic energies, gas phase; relative to separate molecules; from a machine-learned potential, ±0.9 kcal/mol)

reactant: Clc1ccc(-[c:1]2cc[cH:2]o2)cc1.[BH3:3]
product: Clc1ccc([C:1]2([BH2:3])C=C[CH2:2]O2)cc1
bonds: broken B3–H4; formed C1–B3, C2–H4
barrier: 27.1 kcal/mol
reaction energy: -6.9 kcal/mol

reactant: [BH3:3].c1ccc(C[c:2]2occ[cH:1]2)cc1
product: C1=C[CH2:1][C:2](Cc2ccccc2)([BH2:3])O1
bonds: broken B3–H4; formed C1–H4, C2–B3
barrier: 2.5 kcal/mol
reaction energy: -12.8 kcal/mol